Loss of chloride, calculated barrier and reaction energy (electronic energies, gas phase; relative to separate molecules; products in contact; closed-shell steps only; from a machine-learned potential)

barrier, reaction energy in kcal/mol
[N-]=[N+]=CC(=O)CCCl → O=C1C=[N+]=NCC1.[Cl-]: 76.7 ± 2.1, 70.0 ± 2.1
C/N=C/SSC.CC(O)(Cl)CO → C/[NH+]=C/SSC.CC(=O)CO.[Cl-]: 8.5 ± 0.8, -3.3 ± 0.8
CN(CCS)C(C)(Cl)Cl → C=C(Cl)[NH+](C)CCS.[Cl-]: 73.2 ± 0.6, 29.8 ± 0.6
CN(CCS)C(C)(Cl)Cl → C[NH+]1CCSC1(C)Cl.[Cl-]: 61.4 ± 0.7, 8.4 ± 0.7
C[C@H]1CNC[C@@H]1Cl → CC1=CC[NH2+]C1.[Cl-]: 74.4 ± 0.5, 3.7 ± 0.5